Calculated reactions, lowest barriers found (gas phase, no zero-point energy; reactants and products apart; closed-shell steps only)

reactant: C=NN(C)C(N)N/C(Br)=C/S
product: C=NN(C)C=N.N=C(Br)CS
reaction energy: 7.6 ± 0.8 kcal/mol
barrier: 29.5 ± 0.8 kcal/mol

reactant: C=NN(C)C(N)N/C(Br)=C/S
product: C=NN(C)/C=N/C(Br)=C/S.N
reaction energy: 5.1 ± 0.8 kcal/mol
barrier: 46.6 ± 0.8 kcal/mol

reactant: C=NN(C)C(N)N/C(Br)=C/S
product: C/N=N\C.N/C=N/C(Br)=C/S
reaction energy: 13.5 ± 0.8 kcal/mol
barrier: 47.5 ± 0.8 kcal/mol

reactant: C=C[C@@H](C)CC[C@H]1CN1C
product: C=CC(C)CCCCN=C
reaction energy: -11.3 ± 0.7 kcal/mol
barrier: 68.8 ± 2.1 kcal/mol

reactant: CC(C)C(C)(O)OS
product: CC(=O)C(C)C.OS
reaction energy: 11.0 ± 0.6 kcal/mol
barrier: 42.4 ± 0.6 kcal/mol

reactant: CC(C)C(C)(O)OS
product: C=C(O)C(C)C.OS
reaction energy: 22.1 ± 0.6 kcal/mol
barrier: 55.4 ± 0.6 kcal/mol

reactant: CC(C)C(C)(O)OS
product: CC(C)=C(C)O.OS
reaction energy: 21.9 ± 0.6 kcal/mol
barrier: 57.4 ± 0.6 kcal/mol

reactant: CC(C)C(C)(O)OS
product: C=C(OS)C(C)C.O
reaction energy: 20.7 ± 0.6 kcal/mol
barrier: 72.1 ± 0.6 kcal/mol

reactant: CC(C)C(C)(O)OS
product: CC(C)=C(C)OS.O
reaction energy: 20.1 ± 0.6 kcal/mol
barrier: 77.9 ± 0.6 kcal/mol

reactant: CC(C)C(C)(O)OS
product: C.CC(C)C(=O)OS
reaction energy: -0.4 ± 0.6 kcal/mol
barrier: 81.4 ± 0.6 kcal/mol

reactant: CC(C)C(C)(O)OS
product: CC(=O)OS.CCC
reaction energy: 2.9 ± 0.6 kcal/mol
barrier: 87.9 ± 0.6 kcal/mol

reactant: C=COC(CC)CO
product: C/C=C/CO.CC=O
reaction energy: 7.3 ± 0.3 kcal/mol
barrier: 45.4 ± 0.3 kcal/mol

reactant: C=COC(CC)CO
product: C/C=C\CO.CC=O
reaction energy: 9.0 ± 0.3 kcal/mol
barrier: 50.1 ± 0.3 kcal/mol

reactant: C=COC(CC)CO
product: CC/C=C\O.CC=O
reaction energy: 4.5 ± 0.3 kcal/mol
barrier: 50.2 ± 0.3 kcal/mol

reactant: C=COC(CC)CO
product: CC[C@@H]1CO[C@@H](C)O1
reaction energy: -16.2 ± 0.3 kcal/mol
barrier: 52.0 ± 0.3 kcal/mol

reactant: C=COC(CC)CO
product: C/C=C\CO.C=CO
reaction energy: 18.2 ± 0.3 kcal/mol
barrier: 72.7 ± 0.3 kcal/mol

reactant: C=COC(CC)CO
product: CCC(CO)CC=O
reaction energy: -15.1 ± 0.3 kcal/mol
barrier: 74.1 ± 2.0 kcal/mol

reactant: B1CC=CC1.OCC1CON1
product: OC[C@@]1([C@H]2CBCC2)CON1
reaction energy: -23.6 ± 0.8 kcal/mol
barrier: 85.4 ± 0.8 kcal/mol

reactant: C=CCC(=O)C(C)(C)O
product: CC1CC(=O)C(C)(C)O1
reaction energy: -13.2 ± 0.4 kcal/mol
barrier: 54.7 ± 0.4 kcal/mol

reactant: C=CCC(=O)C(C)(C)O
product: CC1(C)OCCCC1=O
reaction energy: -8.9 ± 0.4 kcal/mol
barrier: 70.1 ± 0.4 kcal/mol

reactant: C=CCC(=O)C(C)(C)O
product: C=CCC(=O)C(=C)C.O
reaction energy: 15.4 ± 0.4 kcal/mol
barrier: 71.3 ± 0.4 kcal/mol

reactant: C=CCC(=O)C(C)(C)O
product: C=C/C=C(\O)C(C)(C)O
reaction energy: 5.6 ± 0.4 kcal/mol
barrier: 72.5 ± 0.4 kcal/mol

reactant: C=CCC(=O)C(C)(C)O
product: C#C.C=C(O)C(C)(C)O
reaction energy: 50.2 ± 0.4 kcal/mol
barrier: 75.1 ± 0.4 kcal/mol

reactant: C=CCC(=O)C(C)(C)O
product: C.C=CCC(=O)C(C)=O
reaction energy: 13.1 ± 0.4 kcal/mol
barrier: 91.3 ± 0.4 kcal/mol

reactant: COC(=O)COC(=O)OC[SiH3]
product: COC(=O)COC1OC[SiH2]O1
reaction energy: -13.5 ± 0.8 kcal/mol
barrier: 52.3 ± 0.8 kcal/mol

reactant: COC(=O)COC(=O)OC[SiH3]
product: C=[SiH2].COC(=O)COC(=O)O
reaction energy: 28.2 ± 0.8 kcal/mol
barrier: 78.9 ± 0.8 kcal/mol

reactant: COC(=O)COC(=O)OC[SiH3]
product: CO.O=C=COC(=O)OC[SiH3]
reaction energy: 51.0 ± 0.8 kcal/mol
barrier: 80.5 ± 0.8 kcal/mol

reactant: COC(=O)COC(=O)OC[SiH3]
product: COC(=O)CO.O=C1OC[SiH2]1
reaction energy: 24.7 ± 0.8 kcal/mol
barrier: 87.1 ± 0.8 kcal/mol

reactant: COC(=O)COC(=O)OC[SiH3]
product: COC(=O)CO[C]O.O=C[SiH3]
reaction energy: 72.0 ± 0.8 kcal/mol
barrier: 106.2 ± 0.8 kcal/mol

reactant: CCC1=C=C(N)C=C1P
product: CCC1=CC(=N)C=C1P
reaction energy: -57.8 ± 2.1 kcal/mol
barrier: 20.9 ± 2.1 kcal/mol

reactant: CC(=O)NCOC(=O)OCCO
product: C=NC(C)=O.O=C(O)OCCO
reaction energy: 25.2 ± 0.8 kcal/mol
barrier: 33.5 ± 0.8 kcal/mol

reactant: CC(=O)NCOC(=O)OCCO
product: C/C(O)=N\COC(=O)OCCO
reaction energy: 14.0 ± 0.8 kcal/mol
barrier: 47.1 ± 0.8 kcal/mol

reactant: CC(=O)NCOC(=O)OCCO
product: C=CO.CC(=O)NCOC(=O)O
reaction energy: 9.7 ± 0.8 kcal/mol
barrier: 54.9 ± 0.8 kcal/mol

reactant: CC(=O)NCOC(=O)OCCO
product: CC(=O)NCOC(=O)O.CC=O
reaction energy: 0.4 ± 0.8 kcal/mol
barrier: 63.9 ± 0.8 kcal/mol

reactant: CC(=O)NCOC(=O)OCCO
product: C=COC(=O)OCNC(C)=O.O
reaction energy: 16.3 ± 0.8 kcal/mol
barrier: 71.8 ± 0.8 kcal/mol

reactant: CC(=O)NCOC(=O)OCCO
product: C.O=C=NCOC(=O)OCCO
reaction energy: 18.5 ± 0.8 kcal/mol
barrier: 88.1 ± 0.8 kcal/mol

reactant: CC(=O)NCOC(=O)OCCO
product: C=O.COC(=O)OCNC(C)=O
reaction energy: 19.0 ± 0.8 kcal/mol
barrier: 99.1 ± 0.8 kcal/mol

reactant: C[C@@]12N[C@@H]1CO2
product: C=CNC(C)=O
reaction energy: -50.8 ± 0.4 kcal/mol
barrier: 35.3 ± 0.4 kcal/mol

reactant: C[C@@]12N[C@@H]1CO2
product: CC1=NC1CO
reaction energy: -8.0 ± 0.4 kcal/mol
barrier: 49.3 ± 0.4 kcal/mol

reactant: C[C@@]12N[C@@H]1CO2
product: C=C1OCC1N
reaction energy: -13.4 ± 0.4 kcal/mol
barrier: 58.2 ± 0.4 kcal/mol

reactant: C[C@@]12N[C@@H]1CO2
product: CC1(N)C=CO1
reaction energy: -16.0 ± 0.4 kcal/mol
barrier: 75.8 ± 0.4 kcal/mol

reactant: C=COC(O)(N=O)C(=C)N
product: N/C(CCC=O)=C(\O)N=O
reaction energy: -36.2 ± 0.7 kcal/mol
barrier: 22.1 ± 0.7 kcal/mol

reactant: C=COC(O)(N=O)C(=C)N
product: C=C(N)/C(O)=N/OCC=O
reaction energy: -28.7 ± 0.7 kcal/mol
barrier: 26.9 ± 0.7 kcal/mol

reactant: C=COC(O)(N=O)C(=C)N
product: C=C(N)C(=O)N=O.CC=O
reaction energy: 0.3 ± 2.1 kcal/mol
barrier: 31.6 ± 0.7 kcal/mol

reactant: C=COC(O)(N=O)C(=C)N
product: C/C(N)=C(/O)N=O.C=C=O
reaction energy: -12.4 ± 0.7 kcal/mol
barrier: 41.0 ± 0.7 kcal/mol

reactant: C=COC(O)(N=O)C(=C)N
product: C=C(N)/C(O)=N/O.C=C=O
reaction energy: -18.4 ± 0.7 kcal/mol
barrier: 41.3 ± 0.7 kcal/mol

reactant: CC#CCOC(=O)OC
product: C=C=C(C)OC(=O)OC
reaction energy: 2.3 ± 0.4 kcal/mol
barrier: 43.5 ± 0.4 kcal/mol

reactant: CC#CCOC(=O)OC
product: C=C=C(C)OC.O=C=O
reaction energy: -4.9 ± 0.4 kcal/mol
barrier: 59.9 ± 0.4 kcal/mol

reactant: CC#CCOC(=O)OC
product: C=C=C=C.COC(=O)O
reaction energy: 22.9 ± 0.4 kcal/mol
barrier: 75.9 ± 0.4 kcal/mol

reactant: CC#CCOC(=O)OC
product: COC1OC=C=C(C)O1
reaction energy: 45.7 ± 0.4 kcal/mol
barrier: 97.6 ± 0.4 kcal/mol

reactant: CC#CCOC(=O)OC
product: COC1=C(C)C(=O)OC1
reaction energy: -25.8 ± 0.4 kcal/mol
barrier: 98.1 ± 0.4 kcal/mol

reactant: CC#CCOC(=O)OC
product: COC1(O)OC=C=C1C
reaction energy: 52.9 ± 0.4 kcal/mol
barrier: 100.2 ± 0.6 kcal/mol

reactant: CC#CCOC(=O)OC
product: C=C=C1COC(OC)O1
reaction energy: 24.8 ± 0.4 kcal/mol
barrier: 116.1 ± 0.4 kcal/mol